Computed reactions, easiest found (electronic energies, gas phase; relative to separate molecules; products apart, ions in contact; closed-shell steps only)

{"reactant": "CCSC(C=N)C1CC1", "reactions_kj_mol": [{"product": "CC=S.N/C=C/C1CC1", "barrier": 166, "reaction_energy": 98, "error": 3}, {"product": "C1=CC1.CCS/C=C/N", "barrier": 290, "reaction_energy": 219, "error": 3}, {"product": "C=C(C)C(C=N)SCC", "barrier": 301, "reaction_energy": -34, "error": 9}, {"product": "CC/C=C(\\C=N)SCC", "barrier": 328, "reaction_energy": -44, "error": 9}, {"product": "C#N.CCSCC1CC1", "barrier": 431, "reaction_energy": 43, "error": 9, "type": "loss of hydrogen cyanide"}]}
{"reactant": "O=NC1(Cl)N=CCC1=S", "reactions_kj_mol": [{"product": "N=O.S=C1C=CN=C1Cl", "barrier": 148, "reaction_energy": 93, "error": 9}, {"product": "O/N=C(Cl)\\N=C/C=C=S", "barrier": 191, "reaction_energy": -4, "error": 3}, {"product": "Cl.O=NC1=NC=CC1=S", "barrier": 195, "reaction_energy": 74, "error": 9, "type": "loss of hydrogen chloride"}, {"product": "O=NC1=NC(Cl)CC1=S", "barrier": 207, "reaction_energy": 4, "error": 9, "type": "[1,3] shift of a group"}]}
{"reactant": "C[C@](Cl)(N=O)[C@](C)(N)Cl", "reactions_kj_mol": [{"product": "CC(=N)C(C)(Cl)N=O.Cl", "barrier": 117, "reaction_energy": 64, "error": 3, "type": "loss of hydrogen chloride"}, {"product": "C/C(Cl)=N\\O.CC(=N)Cl", "barrier": 124, "reaction_energy": 0, "error": 3}, {"product": "C/C(Cl)=N\\O.C=C(N)Cl", "barrier": 169, "reaction_energy": 40, "error": 3}, {"product": "C=C(Cl)C(C)(N)Cl.N=O", "barrier": 213, "reaction_energy": 117, "error": 3}]}
{"reactant": "C=C1CC(=N)C1.N=C/C(Cl)=C/N", "reactions_kj_mol": [{"product": "N=C1C=C(CC(N)/C(Cl)=C/N)C1", "barrier": 116, "reaction_energy": -73, "error": 4, "type": "addition"}, {"product": "N=C/C(Cl)=C/NCC1CC(=N)C1", "barrier": 332, "reaction_energy": -84, "error": 4, "type": "addition"}]}
{"reactant": "CPC(C)(OCl)C(C)=S", "reactions_kj_mol": [{"product": "CC(=S)C1(C)OP1C.Cl", "barrier": 130, "reaction_energy": -152, "error": 3, "type": "loss of hydrogen chloride"}, {"product": "COC(Cl)(PC)C(C)=S", "barrier": 237, "reaction_energy": -123, "error": 3}]}
{"reactant": "CCC[C@@H](C)[C@@H](S)C(C)C", "reactions_kj_mol": [{"product": "CCC/C(C)=C/C(C)C.S", "barrier": 286, "reaction_energy": 73, "error": 3, "type": "loss of hydrogen sulfide"}, {"product": "CC(C)C=S.CCCCC", "barrier": 315, "reaction_energy": 86, "error": 3}]}
{"reactant": "C/C(=C/Br)CN.CC1=CSCC1", "reactions_kj_mol": [{"product": "C/C(=C/N)[C@@H](Br)[C@]1(C)CCSC1", "barrier": 181, "reaction_energy": -113, "error": 4, "type": "addition"}, {"product": "CC1=C(C(C)(CN)CBr)SCC1", "barrier": 352, "reaction_energy": -96, "error": 4, "type": "addition"}]}
{"reactant": "N/C(S)=C(/O)CO", "reactions_kj_mol": [{"product": "[NH3+]/C([S-])=C(/O)CO", "barrier": 131, "reaction_energy": 50, "error": 2, "type": "[1,3] hydrogen shift"}, {"product": "C=C(O)C(=N)S.O", "barrier": 172, "reaction_energy": 4, "error": 2, "type": "loss of water"}, {"product": "N=C(S)C(O)CO", "barrier": 261, "reaction_energy": -22, "error": 2, "type": "[1,3] hydrogen shift"}]}
{"reactant": "CCC(=O)SS.OC1COCS1", "reactions_kj_mol": [{"product": "CC[C@@](O)(O[C@@H]1COCS1)SS", "barrier": 173, "reaction_energy": -16, "error": 4, "type": "addition"}, {"product": "CCC(=O)OC1COCS1.SS", "barrier": 179, "reaction_energy": -13, "error": 4}, {"product": "CCC(=O)S[S-].[OH+]=CCOCS", "barrier": 256, "reaction_energy": 228, "error": 9}, {"product": "CCC(=O)[C@@H]1OC[C@H](O)S1.SS", "barrier": 284, "reaction_energy": 15, "error": 4}, {"product": "CC.O=C(OC1COCS1)SS", "barrier": 347, "reaction_energy": -10, "error": 4}, {"product": "CC[C@@](O)(SS)[C@@H]1OC[C@H](O)S1", "barrier": 349, "reaction_energy": -26, "error": 4, "type": "addition"}]}
{"reactant": "CCCC(C)(F)O[SiH3]", "reactions_kj_mol": [{"product": "C=C(F)CCC.O[SiH3]", "barrier": 297, "reaction_energy": 103, "error": 2}, {"product": "CC/C=C(/C)F.O[SiH3]", "barrier": 299, "reaction_energy": 95, "error": 2}, {"product": "CC/C=C(\\C)F.O[SiH3]", "barrier": 300, "reaction_energy": 100, "error": 2}]}
{"reactant": "CCP1[C@@H](F)N[C@@]1(F)C=O", "reactions_kj_mol": [{"product": "C/C=P/C(F)N/C(F)=C\\O", "barrier": 166, "reaction_energy": 61, "error": 3}, {"product": "CC[C@@H]1N[C@@](F)(C=O)P1F", "barrier": 182, "reaction_energy": -86, "error": 3}, {"product": "CC[C@]1(C=O)N[C@H](F)P1F", "barrier": 192, "reaction_energy": -88, "error": 3}, {"product": "CCP1C=NC1(F)C=O.F", "barrier": 194, "reaction_energy": 64, "error": 3, "type": "loss of hydrogen fluoride"}, {"product": "CCP(F)/C=[NH+]\\C(F)=C\\[O-]", "barrier": 209, "reaction_energy": 9, "error": 3}, {"product": "CCP1C(=C=O)NC1F.F", "barrier": 232, "reaction_energy": 90, "error": 3, "type": "loss of hydrogen fluoride"}]}
{"reactant": "CCSC(C)(CC)OC=O", "reactions_kj_mol": [{"product": "C=C(CC)SCC.O=CO", "barrier": 155, "reaction_energy": 57, "error": 3, "type": "loss of formic acid"}, {"product": "CCC(C)=O.CCSC=O", "barrier": 207, "reaction_energy": 41, "error": 3}, {"product": "CCSC(C)(O)CC.[C-]#[O+]", "barrier": 284, "reaction_energy": 29, "error": 3, "type": "loss of carbon monoxide"}, {"product": "CCC(C)=S.CCOC=O", "barrier": 337, "reaction_energy": 67, "error": 3}]}